Substituent effects on [R]C=CC=O with methanethiol (addition), computed (electronic energies, gas phase; relative to separate molecules; lowest routes found; from a machine-learned potential, ±3 kJ/mol)

R = cyanomethyl: CS.N#CC/C=C/C=O → N#CCC(/C=C\O)CS

R,barrier / kJ/mol,reaction energy / kJ/mol
trimethylsilyl,192,-56
2-oxopropyl,210,-77
fluoromethyl,195,-69
cyanomethyl,205,-71
dihydroxyboryl,193,-66
aminomethyl,202,-69
methoxy,194,-36
acetyl,184,-70
H,200,-59